Isomers by computed energy, eV (gas phase, electronic energies; best shapes found; ±0.03 eV)

CC(=O)CC(=O)OCc1ccncc1  0.00
O=C(CC1CO1)OCc1ccncc1  1.20
O/C(=C\C1CO1)OCc1ccncc1  2.10

COCOC(=O)COS(C)(=O)=O  0.00
COCO/C(O)=C/OS(C)(=O)=O  1.07
C=S(=O)(O)OCC(=O)OCOC  2.22
C=S1(=O)OCC(O)(OCOC)O1  2.48
COCOC(=O)C1OS1(C)(=O)O  2.76

C[C@@]1(N)CO[C@@H](Cl)C1  0.00
COC(Cl)CC(C)=N  0.48
C=C(N)CC(Cl)OC  0.64
COC[C@@]1(N)C[C@H]1Cl  1.37
[CH-]=C([NH3+])CC(Cl)OC  3.55

C=C1C(=O)[C@@](C)(F)CO[C@@H]1Br  0.00
C=C=CC(C)(F)COC(=O)Br  0.65
C=C=C(OC(=O)Br)C(C)(C)F  0.75
CC(F)(C#CCBr)COC=O  0.87
C=C=C1O[C@@H](Br)OC[C@]1(C)F  1.24